Calculated reaction energies (gas phase, no zero-point energy; products apart, ions in contact; closed-shell steps only; from a machine-learned potential, ±3 kJ/mol)

**CC1C=C(C=C=O)N=N1**

| product | reaction energy (kJ/mol) | kind |
|---|---|---|
| CC1=NN=C(C=C=O)C1 | -37 | [1,5] hydrogen shift |
| Cc1cc(C=C=O)n[nH]1 | -109 | [1,5] hydrogen shift |
| Cn1ccc(C=C=O)n1 | -85 | [1,5] shift of a group |
| CC1C=NN=C1C=C=O | -17 | [1,5] shift of a group |

* * *

**CO[C@@](C)(C#CBr)[C@H](F)Cl**

| product | reaction energy (kJ/mol) | kind |
|---|---|---|
| C=O.CC(=C=CBr)C(F)Cl | +7 | loss of formaldehyde |
| C/C(C#CBr)=C(/F)Cl.CO | +62 | loss of methanol |
| COC1=C(Br)[C@@]1(C)[C@H](F)Cl | +31 |  |
| C#CBr.C=C(OC)C(F)Cl | +97 |  |

* * *

**CC(=C=N)C(=N)CF**

| product | reaction energy (kJ/mol) | kind |
|---|---|---|
| C/C(C#N)=C(/N)CF | -104 | [1,5] hydrogen shift |
| CC#CN.N#CCF | +116 |  |
| CC1=[C-][NH2+]N=C1CF | +188 |  |
| CC1(C(=N)CF)C=N1 | +72 |  |
| CC(=C=N)/C(N)=C\F | +31 | [1,3] hydrogen shift |
| CC(=C=N)C#N.CF | +46 | loss of fluoromethane |

* * *

**C/C=C(\F)C(N)(CN)NO**

| product | reaction energy (kJ/mol) | kind |
|---|---|---|
| C/C=C(F)/C(CN)=N\O.N | +34 | loss of ammonia |
| C/C=C(F)/C(CN)=N/O.N | +30 | loss of ammonia |
| C/C=C(\F)C(=N)CN.NO | +76 |  |
| C/C=C(\F)C(=N)NCN.O | -131 | loss of water |
| CC[C@@]1(F)ON[C@]1(N)CN | -3 |  |
| C/C=C\F.NC/C(N)=N\O | +40 |  |

* * *

**C[C@@H]1C[C@@H](Cl)O[C@@H](N)C1**

| product | reaction energy (kJ/mol) | kind |
|---|---|---|
| CC(CCN)CC(=O)Cl | +5 |  |
| C[C@H]1C=CO[C@H](Cl)C1.N | +76 | loss of ammonia |
| C[C@H](/C=C/Cl)C[C@H](N)O | +78 |  |
| CC(C)CC(Cl)OC=N | +50 |  |

* * *

**CC(Cl)CN(C)C**

| product | reaction energy (kJ/mol) | kind |
|---|---|---|
| CCC(Cl)N(C)C | -23 |  |
| C/C=C/N(C)C.Cl | +64 | loss of hydrogen chloride |
| C=CCN(C)C.Cl | +89 | loss of hydrogen chloride |
| C/C=C\N(C)C.Cl | +79 | loss of hydrogen chloride |
| C=CC[NH+](C)C.[Cl-] | +31 | loss of chloride |
| CC1CN(C)C1.Cl | +88 | loss of hydrogen chloride |

* * *

**CC1=CNOC1(N)/C=C/S**

| product | reaction energy (kJ/mol) | kind |
|---|---|---|
| CC(/C=[NH+]\[O-])=C(N)\C=C\S | +2 | ring opening |
| C[C@@]12C=NO[C@]1(N)[C@@H]2CS | -28 |  |
| Cc1cnoc1/C=C/S.N | -67 | loss of ammonia |
| C[C@@]12CNO[C@]1(N)[C@H]2C=S | +34 |  |
| CC1=CNOC1(N)CC=S | -4 | [1,3] hydrogen shift |

* * *

**CC[C@@H](C)O[C@@H](Cl)OC**

| product | reaction energy (kJ/mol) | kind |
|---|---|---|
| CCC(C)Cl.COC=O | -35 |  |